[1,4] hydrogen shift, calculated (gas phase, no zero-point energy; closed-shell steps only)

reaction energy, barrier in eV
BCSC1=CN(P)CCC1 | BCSC1C=[N+]([PH-])CCC1 | 0.82 ± 0.03 | 2.77 ± 0.03
C=C=C=NC(CC)CC | C=C[C]N=C(CC)CC | 0.17 ± 0.03 | 2.17 ± 0.03
C=C(SCBr)C(C)=N | CC(=N)[C-](C)/[S+]=C/Br | 1.27 ± 0.02 | 3.19 ± 0.09
CC(=N)C(C)(C)[SiH3] | CC(=[NH2+])C(C)(C)[SiH2-] | 1.23 ± 0.02 | 1.97 ± 0.02
C#CN1C=CC(C)CC1 | C=C=[N+]1[C-]=CC(C)CC1 | 2.32 ± 0.03 | 3.16 ± 0.03
C=C/C(O)=C(/N)F | C/C=C(\[O-])C(=[NH2+])F | 0.48 ± 0.02 | 1.94 ± 0.02